Loss of ammonia: 6 computed examples (electronic energies, gas phase; products apart; closed-shell steps only; from a machine-learned potential, ±0.6 kcal/mol)

barrier, reaction energy in kcal/mol
CCC(N)NP → C/C=C/NP.N: 78.2, 14.9
CC(C)(N)C(C)(F)/C=C\N → C=C(C)C(C)(F)/C=C\N.N: 75.0, 18.3
CCC(N)(O)NC → CC/C(O)=N\C.N: 56.3, 7.3
CC[C@H]1CNC[C@H]1CN → C=C1CNCC1CC.N: 73.6, 11.7
CC/C(=C(/Cl)CO)C(N)N → CC/C(C=N)=C(/Cl)CO.N: 59.1, 13.9
C/C(N)=C(\C)C(C)(N)O → C=C(N)/C(C)=C(\C)O.N: 73.4, 16.6